Loss of formaldehyde, calculated (electronic energies, gas phase; products apart, ions in contact; closed-shell steps only; from a machine-learned potential)

barrier, reaction energy in kcal/mol
COC(C)(N)C=S>>C/C(N)=C/S.C=O  31.9 ± 0.5  +7.4 ± 0.5
CCC1(C)COCNC1=O>>C=O.CCC1(C)CNC1=O  90.8 ± 0.7  +30.7 ± 0.7
COC(C)(CO)C(=N)S>>C=O.CO/C(C)=C(/N)S  35.1 ± 0.6  +28.3 ± 0.6
COCN=C=[O+]c1ccccc1>>C=O.C[O+](C#N)c1ccccc1  75.9 ± 0.8  +44.5 ± 0.9
C/C=C(\C)C(P)OC>>C=O.CC/C(C)=C/P  47.0 ± 0.6  +8.4 ± 0.6
COC(O)(OC)OCSCO>>C=O.COC(O)(OC)OCS  57.6 ± 0.8  +22.3 ± 0.8
C/C=C(/OC#N)OCO>>C=O.CCC(=O)OC#N  28.4 ± 0.6  -7.1 ± 0.6
OCN1CCC1N=S>>C=O.S=NC1CCN1  46.0 ± 2.1  +19.4 ± 2.1
C#CC(N)CC(=C)CO>>C#CC(N)CC=C.C=O  92.0 ± 0.6  +21.3 ± 0.6
CO[C@@](C)(C#CCl)[C@@H](C)O>>C=O.CC(=C=CCl)C(C)O  44.1 ± 0.7  +4.7 ± 0.7
CCCC(CO)C(=S)C(C)=O>>C=O.CCC/C=C(/S)C(C)=O  35.9 ± 0.8  +21.4 ± 0.8
CCCC(N)(S)N(C)C=O>>C=NC(N)(S)CCC.C=O  86.7 ± 0.7  +39.9 ± 0.7
COCCC(Cl)=C(C)C>>C=O.CCC(Cl)=C(C)C  90.0 ± 2.1  +9.1 ± 0.6